Isomers by computed energy, kJ/mol (gas phase, no zero-point energy; best shapes found; machine-learned potential)

C=C1CC(=O)CC1N < C=C1C=C(O)CC1N < C=C(C=N)CC(C)=O < C=CCC(=O)CC=N ≈ C=C(N)C(=C)CC=O < C=C(O)CC(=C)C=N < C=C(C=C=O)C(C)N < C[C@]12CC(=O)[C@H]1[C@@H]2N ≈ C=C1C[C@]2(O)C[C@H]1N2
0, 28 ± 2, 48 ± 2, 64 ± 2, 64 ± 2, 66 ± 2, 67 ± 2, 102 ± 2, 102 ± 2

---

O=CN(C[SiH2]F)CC(F)F < FC(F)(F)CN1CO[SiH2]C1 < O=CN(C[SiH3])CC(F)(F)F < FC(F)(F)C/N=C/OC[SiH3]
0, 89 ± 3, 157 ± 3, 232 ± 3

---

C=CC(=C=C=S)CO < CC1OCC1=C=C=S < C=COCC#CC=S < C[C@H]1O[C@@H]2C(=C=S)[C@H]12 < SC#C[C@]12CO[C@H]1C2
0, 48 ± 2, 65 ± 2, 93 ± 2, 123 ± 2

---

C[C@H]1C[C@H]2S[C@]1(C)[C@@H](C)[C@H]2O < C[C@H]1CC=C(O)[C@H](C)[C@@]1(C)S < CCC/C=C(/O)C(C)C(C)=S < CC[C@@](C)(S)[C@@H](C)CC=C=O
0, 26 ± 3, 103 ± 3, 110 ± 3

---

CN(C=O)CC(N)=O < CN1CC(=O)NC1O < CN(C=O)CC(=N)O < C/N=C/OCC(N)=O < CN(C=O)/C=C(\N)O < COC1(N)CN=CO1
0, 43 ± 2, 58 ± 2, 81 ± 2, 99 ± 2, 119 ± 2

---

C=C=C1CBCC1=O < C#CC1=C(O)CBC1 < C#CC(=C=O)CBC < B/C=C(/O)C(=C)C#C < C#CC1=C[BH2-]CC1=[OH+] < C=C=C1C=[BH-]CC1=[OH+]
0, 22 ± 2, 94 ± 2, 130 ± 2, 134 ± 2, 144 ± 9